Lowest calculated barriers found (electronic energies, gas phase; reactants and products apart; closed-shell steps only)

reactant: C1=NCNON1.C=C(CC)SC
product: C=C(CC)N1C=NCNO1.CS
reaction energy: 0 ± 1 kcal/mol
barrier: 61 ± 1 kcal/mol

---

reactant: C=C(O)N/C(C)=C/C
product: C=C([O-])/[NH+]=C(/C)CC
reaction energy: 10 ± 1 kcal/mol
barrier: 26 ± 1 kcal/mol

reactant: C=C(O)N/C(C)=C/C
product: C/C=C(\C)N.C=C=O
reaction energy: 14 ± 1 kcal/mol
barrier: 37 ± 1 kcal/mol

reactant: C=C(O)N/C(C)=C/C
product: C/C=C(C)/N=C(/C)O
reaction energy: -15 ± 1 kcal/mol
barrier: 55 ± 1 kcal/mol

reactant: C=C(O)N/C(C)=C/C
product: C=C=N/C(C)=C/C.O
reaction energy: 20 ± 1 kcal/mol
barrier: 60 ± 1 kcal/mol

reactant: C=C(O)N/C(C)=C/C
product: C=C=CC.CC(=N)O
reaction energy: 19 ± 1 kcal/mol
barrier: 62 ± 1 kcal/mol

---

reactant: CCC(=O)C(P)CC
product: CC[C@H]1P[C@]1(O)CC
reaction energy: 14 ± 1 kcal/mol
barrier: 51 ± 1 kcal/mol

reactant: CCC(=O)C(P)CC
product: C=C.CC/C(O)=C/P
reaction energy: 34 ± 1 kcal/mol
barrier: 64 ± 1 kcal/mol

reactant: CCC(=O)C(P)CC
product: CCC=O.CCC=P
reaction energy: 30 ± 1 kcal/mol
barrier: 69 ± 1 kcal/mol

reactant: CCC(=O)C(P)CC
product: C/C=C(\O)C(P)CC
reaction energy: 12 ± 1 kcal/mol
barrier: 72 ± 1 kcal/mol

reactant: CCC(=O)C(P)CC
product: CC[C@H]1OP[C@H]1CC
reaction energy: 5 ± 1 kcal/mol
barrier: 84 ± 1 kcal/mol

reactant: CCC(=O)C(P)CC
product: CC=C=O.CCCP
reaction energy: 31 ± 1 kcal/mol
barrier: 91 ± 1 kcal/mol

---

reactant: C=C1ONC=NC1(C)F
product: CC1(F)C(=O)CN1C=N
reaction energy: -31 ± 1 kcal/mol
barrier: 27 ± 2 kcal/mol

reactant: C=C1ONC=NC1(C)F
product: C=C1ON=CN=C1C.F
reaction energy: 1 ± 1 kcal/mol
barrier: 42 ± 1 kcal/mol

reactant: C=C1ONC=NC1(C)F
product: C=C1N=CNOC1=C.F
reaction energy: 15 ± 1 kcal/mol
barrier: 58 ± 1 kcal/mol

reactant: C=C1ONC=NC1(C)F
product: C[C@]1(F)N2C=NO[C@@]21C
reaction energy: 3 ± 1 kcal/mol
barrier: 64 ± 1 kcal/mol

reactant: C=C1ONC=NC1(C)F
product: C.C=C1ON=CN=C1F
reaction energy: 9 ± 1 kcal/mol
barrier: 73 ± 1 kcal/mol

reactant: C=C1ONC=NC1(C)F
product: C#CC(C)(F)/N=C\NO
reaction energy: 32 ± 1 kcal/mol
barrier: 81 ± 1 kcal/mol